[R]C=C[N+](=O)[O-] ([1,2] shift of a group): calculated barriers for 14 substituents R (gas phase, electronic energies; closed-shell steps only; lowest routes found)

R = cyanomethyl: N#CC/C=C/[N+](=O)[O-] → N#CC/C=C/ON=O

barrier, kcal/mol
O=[N+]([O-])/C=C/B(O)O → O=NO/C=C/B(O)O: 56.4 ± 0.6
N#C/C=C/[N+](=O)[O-] → N#C/C=C/ON=O: 56.7 ± 0.5
O=[N+]([O-])/C=C/C(F)(F)F → O=NO/C=C/C(F)(F)F: 58.0 ± 0.6
O=[N+]([O-])/C=C/C(F)F → O=NO/C=C/C(F)F: 58.8 ± 0.6
C#C/C=C/[N+](=O)[O-] → C#C/C=C/ON=O: 59.0 ± 0.5
CP(C)/C=C/[N+](=O)[O-] → CP(C)/C=C/ON=O: 59.0 ± 0.6
C=C[N+](=O)[O-] → C=CON=O: 60.1 ± 0.4
O=[N+]([O-])/C=C/Br → O=NO/C=C/Br: 60.6 ± 0.4
N#CC/C=C/[N+](=O)[O-] → N#CC/C=C/ON=O: 61.8 ± 0.6
CC/C=C/[N+](=O)[O-] → CC/C=C/ON=O: 61.9 ± 0.5
COC/C=C/[N+](=O)[O-] → COC/C=C/ON=O: 62.3 ± 0.6
C#CC/C=C/[N+](=O)[O-] → C#CC/C=C/ON=O: 62.6 ± 0.6
O=[N+]([O-])/C=C/F → O=NO/C=C/F: 64.1 ± 0.4
CC(C)(C)/C=C/[N+](=O)[O-] → CC(C)(C)/C=C/ON=O: 68.4 ± 0.7